Easiest reactions found, calculated (gas phase, electronic energies; reactants and products apart; closed-shell steps only; from a machine-learned potential)

Reactions of C[C@@H]1C(=O)N[C@]1(C)CBr

| product | barrier (kcal/mol) | reaction energy (kcal/mol) | kind |
|---|---|---|---|
| C/C=C(/C)CBr.N=C=O | 46.5 ± 0.6 | 11.7 ± 0.6 | retro-[2+2] cycloaddition |
| C[C@@H]1C(O)=N[C@]1(C)CBr | 62.5 ± 0.6 | 14.3 ± 0.6 | [1,3] hydrogen shift |
| CC(=C=O)C(C)(N)CBr | 81.8 ± 0.6 | 17.3 ± 0.6 |  |
| CC1=C(O)NC1(C)CBr | 89.2 ± 0.6 | 29.0 ± 0.6 | [1,3] hydrogen shift |
| CCC(C)(CBr)N=C=O | 96.6 ± 0.6 | -6.4 ± 0.6 |  |
| C[C@@H]1N(C=O)[C@]1(C)CBr | 98.7 ± 2.1 | 20.4 ± 0.6 |  |
| CCC(=O)/N=C(\C)CBr | 121.7 ± 0.6 | 3.9 ± 0.6 |  |

* * *

Reactions of O=C1C(=O)[C@@H]2[SiH2][C@H]12

| product | barrier (kcal/mol) | reaction energy (kcal/mol) | kind |
|---|---|---|---|
| O=C1C=C[SiH2]C1=O | 39.3 ± 0.5 | -19.8 ± 0.5 |  |
| O=C1[C@@H]2[C@H]3[Si@H]2[C@@]13O | 66.5 ± 0.5 | 21.8 ± 0.6 |  |
| O=C1C(O)=C2[SiH2]C12 | 77.0 ± 0.5 | 34.9 ± 0.5 | [1,3] hydrogen shift |

* * *

Reactions of C=C1[C@@H](C)CCN[C@@]1(N)N=O

| product | barrier (kcal/mol) | reaction energy (kcal/mol) | kind |
|---|---|---|---|
| C=C1C(=N)NCCC1C.N=O | 36.5 ± 2.2 | 16.1 ± 2.1 |  |
| C=C1C(C)CCNC(N)=[N+]1[O-] | 40.8 ± 0.9 | -5.5 ± 0.8 | [1,2] shift of a group |
| C=C(/C(N)=N\O)C(C)CC=N | 55.3 ± 0.8 | -7.6 ± 0.8 |  |
| C[C@H]1CCN[C@]2(N=O)N[C@]12C | 78.8 ± 0.8 | 11.3 ± 0.8 |  |
| C[C@H]1CCN2[C@@](N)(N=O)[C@]12C | 84.2 ± 0.8 | 12.4 ± 0.8 |  |
| C=CC(C)CCNC(=N)N=O | 99.6 ± 0.9 | 9.7 ± 0.8 |  |

* * *

Reactions of C=Cn1nccn1.NOC1(S)CO1

| product | barrier (kcal/mol) | reaction energy (kcal/mol) | kind |
|---|---|---|---|
| C[C@@H](NO[C@@]1(S)CO1)n1nccn1 | 49.6 ± 1.0 | -24.0 ± 0.9 | addition |

* * *

Reactions of C=CCC(Cl)=C=NC(=C)Cl

| product | barrier (kcal/mol) | reaction energy (kcal/mol) | kind |
|---|---|---|---|
| C=C(Cl)/N=C1/C[C@@H]2C[C@]12Cl | 30.4 ± 0.7 | -1.2 ± 0.7 |  |
| C=CC/C(Cl)=C1/CC(Cl)=N1 | 34.9 ± 0.7 | -9.6 ± 0.7 | ring closure (ring of 4) |
| C#CCl.C=CCC(Cl)C#N | 59.4 ± 0.7 | 17.8 ± 0.7 |  |
| C#CN=C=C(Cl)CC=C.Cl | 65.1 ± 0.7 | 39.4 ± 0.7 | loss of hydrogen chloride |
| C=CCC#C/N=C(\Cl)CCl | 71.3 ± 2.1 | 2.3 ± 0.7 | [1,5] shift of a group |

* * *

Reactions of CNC=C(C)C.SNCCCl

| product | barrier (kcal/mol) | reaction energy (kcal/mol) | kind |
|---|---|---|---|
| CNC(SNCCCl)C(C)C | 28.2 ± 0.8 | -21.9 ± 0.8 | addition |
| CNC(C(C)C)N(S)CCCl | 39.7 ± 0.8 | -14.8 ± 0.8 | addition |
| CNCC(C)(C)SNCCCl | 48.5 ± 0.8 | -21.5 ± 0.8 | addition |
| CNCC(C)(C)N(S)CCCl | 58.6 ± 0.8 | -14.9 ± 0.8 | addition |

* * *

Reactions of C[BH2-][S+]1CC1P(C)C

| product | barrier (kcal/mol) | reaction energy (kcal/mol) | kind |
|---|---|---|---|
| C=CP(C)C.CBS | 28.6 ± 0.6 | -12.6 ± 0.6 |  |
| CBSC(C)P(C)C | 43.5 ± 0.6 | -36.4 ± 0.6 |  |
| C[BH2-]/[S+]=C(/C)P(C)C | 62.7 ± 0.6 | -0.7 ± 0.6 |  |

* * *

Reactions of C=NCC(=C)O.FCCC1=CN1

| product | barrier (kcal/mol) | reaction energy (kcal/mol) | kind |
|---|---|---|---|
| C=NCC(=O)CC1(CCF)CN1 | 12.9 ± 0.8 | -71.5 ± 0.8 | addition |